Lowest calculated barriers found (gas phase, electronic energies; products apart; machine-learned potential, ±0.02 eV)

C=C(N)C=C=C(C)N
  CC(=[NH2+])C=C=C(C)[NH-]   barrier 2.00 eV; energy change 1.15 eV
  C=C(N)/C=C\C(C)=N   barrier 2.45 eV; energy change -0.63 eV
  C=C(N)/C=C\C(=C)N   barrier 2.65 eV; energy change -0.44 eV
  C#CC(C)N.C=C=N   barrier 3.09 eV; energy change 1.71 eV